Loss of hydroxide: 6 computed examples (gas phase, electronic energies; products in contact; ±3 kJ/mol)

barrier, reaction energy in kJ/mol
C[N+](C)([O-])CC[N+](=O)[O-] | C[N+](C)=CC[N+](=O)[O-].[OH-] | 161 | 76
CCC[N+](C)(C)[O-] | C=[N+](C)CCC.[OH-] | 176 | 72
CC(C)(C)CC[N+](C)(C)[O-] | C=[N+](C)CCC(C)(C)C.[OH-] | 176 | 75
C[N+](C)([O-])CCc1ccccc1 | C=[N+](C)CCc1ccccc1.[OH-] | 181 | 51
COCCC[N+](C)(C)[O-] | C=[N+](C)CCCOC.[OH-] | 183 | 83
C[N+](C)([O-])CCC(=O)O | C=[N+](C)CCC(=O)O.[OH-] | 184 | 83